Calculated start, saddle point and product (gas phase, electronic energies; from a machine-learned potential, ±2 kcal/mol)

O=C=C=[N+]=C=C[S-] → O=C=C1N=C=CS1 (ring closure (ring of 5))

Start (Å)
O -1.39 3.57 0.28
C -0.78 2.58 0.43
C 0.01 1.61 0.78
N 0.16 0.41 0.36
C 0.39 -0.71 0.07
C 0.58 -2.02 -0.35
S -0.30 -2.71 -1.54
H 1.36 -2.57 0.17

Saddle point (Å), 26.4 kcal/mol above the start
O -1.89 2.64 -0.63
C -1.10 1.90 -0.21
C -0.32 0.87 0.07
N 0.62 0.55 0.89
C 1.23 -0.54 1.00
C 0.75 -1.55 0.03
S -0.46 -1.16 -0.99
H 1.21 -2.53 0.02

Product (Å), 3.9 kcal/mol from the start
O -1.60 2.67 -0.34
C -1.30 1.56 -0.56
C -0.37 0.58 -0.09
N 0.56 0.70 0.91
C 1.17 -0.46 0.97
C 0.82 -1.49 0.13
S -0.45 -0.92 -0.88
H 1.21 -2.48 0.05

Bond lengths, start to saddle to product (Å; atoms in order): C3–S7 4.91, 2.30, 1.70